Computed reactions and their energies (electronic energies, gas phase; products apart; closed-shell steps only; machine-learned potential, ±0.6 kcal/mol)

reactant: CC(C)[C@@H]1N[C@H]1S(C)(=O)=O
product: C=S(=O)(O)C1NC1C(C)C
reaction energy: +48.8 kcal/mol

reactant: CC(C)[C@@H]1N[C@H]1S(C)(=O)=O
product: CC(C)C1NC1=S(C)(=O)O
reaction energy: +58.0 kcal/mol

reactant: CC(C)[C@@H]1N[C@H]1S(C)(=O)=O
product: CC(C)=CC(N)S(C)(=O)=O
reaction energy: -12.4 kcal/mol

reactant: COC[C@@H]1N[C@H]1C(=O)O
product: COC/C=N\C=C(O)O
reaction energy: +10.3 kcal/mol

reactant: COC[C@@H]1N[C@H]1C(=O)O
product: COCC/[NH+]=C/C(=O)[O-]
reaction energy: +9.5 kcal/mol

reactant: COC[C@@H]1N[C@H]1C(=O)O
product: CO/C=C/C(N)C(=O)O
reaction energy: -10.4 kcal/mol

reactant: COC[C@@H]1N[C@H]1C(=O)O
product: C=C1NC1C(=O)O.CO
reaction energy: +26.0 kcal/mol

reactant: COC[C@@H]1N[C@H]1C(=O)O
product: COCC1NC1=C(O)O
reaction energy: +39.2 kcal/mol

reactant: COC[C@@H]1N[C@H]1C(=O)O
product: CO/C=C\NC=C(O)O
reaction energy: +17.4 kcal/mol

reactant: COC[C@@H]1N[C@H]1C(=O)O
product: COCC1NC1=C=O.O
reaction energy: +56.7 kcal/mol

reactant: C#C[C@@H]1N[C@H]1c1ccc(OC)cc1
product: C#CC(=N)Cc1ccc(OC)cc1
reaction energy: -16.5 kcal/mol

reactant: C#C[C@@H]1N[C@H]1c1ccc(OC)cc1
product: C#C/C(N)=C\c1ccc(OC)cc1
reaction energy: -16.5 kcal/mol

reactant: C#C[C@@H]1N[C@H]1c1ccc(OC)cc1
product: C#CC/N=C/c1ccc(OC)cc1
reaction energy: -12.3 kcal/mol

reactant: FC[C@@H]1N[C@H]1C(F)F
product: FC[CH-]/[NH+]=C\C(F)F
reaction energy: +21.3 kcal/mol

reactant: FC[C@@H]1N[C@H]1C(F)F
product: FC[C@@H]1[NH2+][C@H]1[C-](F)F
reaction energy: +68.6 kcal/mol

reactant: FC[C@@H]1N[C@H]1C(F)F
product: C=C1NC1C(F)F.F
reaction energy: +21.4 kcal/mol

reactant: FC[C@@H]1N[C@H]1C(F)F
product: F.F/C=C1/NC1CF
reaction energy: +33.1 kcal/mol

reactant: N#C[C@@H]1N[C@@H]1OC(F)(F)F
product: N#CC1C=N1.OC(F)(F)F
reaction energy: +19.6 kcal/mol

reactant: N#C[C@@H]1N[C@@H]1OC(F)(F)F
product: N#CC/N=C/OC(F)(F)F
reaction energy: -16.0 kcal/mol

reactant: O=[N+]([O-])[C@@H]1N[C@@H]1O
product: O=CN/C=[N+](/[O-])O
reaction energy: -13.5 kcal/mol

reactant: O=[N+]([O-])[C@@H]1N[C@@H]1O
product: N=CC=O.O=NO
reaction energy: -3.9 kcal/mol

reactant: O=[N+]([O-])[C@@H]1N[C@@H]1O
product: NC(C=O)[N+](=O)[O-]
reaction energy: -19.1 kcal/mol

reactant: O=[N+]([O-])[C@@H]1N[C@@H]1O
product: N=CC(O)ON=O
reaction energy: -18.0 kcal/mol